Isomers by computed energy, kcal/mol (electronic energies, gas phase; best shapes found; from a machine-learned potential, ±0.6 kcal/mol)

| isomer | energy |
|---|---|
| N[C@@H]1C(=C=O)C=C[C@@H]1Br | 0.0 |
| N=C[C@@H](Br)[C@H]1CC1=C=O | 32.5 |
| N[C@@H]1C(=O)C2=C[C@@H]2[C@@H]1Br | 44.5 |
| O[C@]12N[C@H]1[C@@H](Br)[C@H]1C=C12 | 74.2 |

---

| isomer | energy |
|---|---|
| CCC(C)CC(=O)COC | 0.0 |
| COC[C@@H]1C[C@@H](C)[C@H](C)O1 | 0.6 |
| C/C=C/C(COC)OCC | 20.7 |